Computed reactant, transition state and product (gas phase, electronic energies; ±1.4 kcal/mol)

C=NC(=C=C=CC)NC → C=[NH+]C(=C=C=CC)[N-]C ([1,3] hydrogen shift)

Reactant (Å):
C 0.1 2.5 1.1
N -1.0 1.9 1.1
C -1.2 0.6 0.6
C -0.2 -0.1 0.1
C 0.8 -0.7 -0.4
C 1.9 -1.3 -0.9
C 3.3 -0.7 -1.0
N -2.4 0.2 0.8
C -2.8 -1.0 0.1
H 0.2 3.5 1.5
H 1.0 2.0 0.8
H 1.7 -2.3 -1.3
H 3.6 -0.6 -2.0
H 4.0 -1.3 -0.4
H 3.3 0.3 -0.5
H -3.1 0.9 0.9
H -2.2 -1.9 0.4
H -3.9 -1.2 0.3
H -2.7 -1.0 -1.0

Transition state (Å), 49.1 kcal/mol above it:
C -0.1 2.5 1.2
N -1.1 1.7 1.0
C -1.1 0.4 0.4
C -0.1 -0.2 -0.1
C 1.0 -0.8 -0.5
C 2.0 -1.4 -1.0
C 3.4 -0.8 -1.0
N -2.5 0.2 0.6
C -3.0 -1.0 0.1
H -0.3 3.5 1.7
H 0.9 2.2 0.8
H 1.9 -2.4 -1.5
H 3.8 -0.6 -2.0
H 4.1 -1.4 -0.4
H 3.4 0.2 -0.5
H -2.3 1.5 1.2
H -2.5 -1.9 0.5
H -4.1 -1.1 0.5
H -3.0 -1.1 -1.0

Product (Å), at 34.9 kcal/mol:
C -0.0 2.4 1.1
N -1.1 1.7 1.0
C -1.3 0.4 0.5
C -0.2 -0.2 -0.1
C 0.8 -0.7 -0.5
C 1.9 -1.3 -1.0
C 3.3 -0.6 -1.0
N -2.6 0.1 0.6
C -2.9 -1.2 0.1
H -0.0 3.3 1.6
H 0.9 1.9 0.7
H 1.9 -2.2 -1.5
H 3.7 -0.5 -1.9
H 4.0 -1.2 -0.4
H 3.2 0.4 -0.5
H -2.0 2.0 1.4
H -2.3 -2.0 0.6
H -4.0 -1.4 0.3
H -2.7 -1.3 -1.0

Changing bonds at start, saddle and product (Å; atoms numbered as listed): N8–H16 1.01, 1.42, 2.20; N2–H16 2.35, 1.23, 1.02